Isomers, calculated energies in kJ/mol (gas phase, electronic energies; best shapes found; machine-learned potential, ±2 kJ/mol)

C=CC1=CSP1C < CP1CC=C1C=S < C=C/C(C=S)=P/C
0, 58, 82

---

C=C(C=O)C(=O)NCl < C=C1C(=O)NOC1Cl < C=C1C(O)=NOC1Cl < C=C1C([O-])=N[OH+]C1Cl
0, 57, 65, 243